Computed reactant, transition state and product (gas phase, no zero-point energy; from a machine-learned potential, ±0.5 kcal/mol)

C[C@]1([SiH3])NB[C@@H]1O → B=N.C/C([SiH3])=C\O (retro-[2+2] cycloaddition)

Start (Å)
C 0.66 0.23 -1.46
C 0.07 0.25 -0.06
Si -1.12 1.68 0.23
N 1.10 0.13 1.00
B 0.74 -1.15 1.42
C -0.49 -1.17 0.40
O -0.70 -2.14 -0.61
H -0.13 0.14 -2.21
H 1.35 -0.60 -1.58
H 1.21 1.15 -1.66
H -1.73 1.52 1.57
H -0.38 2.96 0.20
H -2.17 1.70 -0.80
H 1.75 0.84 1.27
H 1.22 -1.85 2.25
H -1.45 -1.05 0.90
H 0.14 -2.57 -0.80

Saddle point (Å), 33.7 kcal/mol above the start
C 0.59 0.07 -1.57
C -0.22 0.09 -0.32
Si -0.95 1.68 0.36
N 0.75 0.60 1.44
B 0.70 -0.76 1.16
C -0.63 -1.16 0.31
O -0.45 -2.32 -0.47
H -0.13 0.04 -2.39
H 1.21 -0.82 -1.66
H 1.19 0.97 -1.69
H -1.73 1.49 1.59
H -0.04 2.83 0.33
H -1.99 2.02 -0.68
H 1.67 0.98 1.64
H 1.60 -1.56 1.17
H -1.59 -1.13 0.82
H 0.09 -2.94 0.03

Product (Å), 8.8 kcal/mol from the start
C 0.13 -0.24 -2.01
C -0.56 -0.07 -0.69
Si -1.08 1.60 -0.11
N 1.61 0.42 2.65
B 2.06 0.03 1.57
C -0.79 -1.11 0.12
O -0.42 -2.39 -0.20
H -0.55 -0.03 -2.84
H 0.51 -1.25 -2.14
H 0.96 0.46 -2.11
H -1.73 1.49 1.21
H 0.10 2.50 -0.00
H -2.02 2.23 -1.06
H 1.27 0.76 3.52
H 2.50 -0.34 0.56
H -1.27 -1.00 1.08
H -0.65 -2.97 0.52

Bond lengths, start to saddle to product (Å; atoms in order): C2–N4 1.48, 2.07, 4.01; B5–C6 1.61, 1.63, 3.40


CCC(C(=[NH2+])[BH2-]O)C1=CC1 → CC[C@@H](C1=CC1)[C@H](N)BO ([1,2] hydrogen shift)

Start (Å)
B 0.20 2.41 1.14
C 0.04 1.41 -0.10
N -0.46 1.84 -1.22
O 1.25 1.88 2.01
C 0.39 -0.04 0.01
C -0.43 -0.68 1.14
C 0.00 -2.11 1.41
C 0.23 -0.80 -1.26
C 0.71 -1.48 -2.25
C -0.80 -1.40 -2.19
H 0.38 3.53 0.68
H -0.94 2.37 1.61
H -0.66 1.23 -2.00
H -0.67 2.83 -1.30
H 1.30 2.39 2.81
H 1.44 -0.05 0.32
H -1.49 -0.65 0.87
H -0.30 -0.06 2.03
H -0.56 -2.53 2.25
H -0.16 -2.75 0.55
H 1.06 -2.14 1.67
H 1.55 -1.91 -2.76
H -1.33 -0.78 -2.90
H -1.37 -2.27 -1.86

Saddle point (Å), 3.4 kcal/mol above the start
B 0.24 2.39 1.09
C 0.14 1.45 -0.11
N -0.30 1.88 -1.30
O 1.08 1.97 2.17
C 0.44 -0.02 0.02
C -0.33 -0.68 1.18
C 0.09 -2.13 1.41
C 0.21 -0.78 -1.24
C 0.61 -1.52 -2.21
C -0.88 -1.32 -2.14
H 0.05 3.56 0.88
H -0.95 1.82 1.10
H -0.75 1.26 -1.94
H -0.45 2.87 -1.42
H 1.10 2.62 2.86
H 1.51 -0.08 0.26
H -1.40 -0.63 0.95
H -0.15 -0.09 2.07
H -0.46 -2.55 2.25
H -0.11 -2.75 0.53
H 1.15 -2.19 1.63
H 1.41 -2.02 -2.73
H -1.36 -0.67 -2.87
H -1.51 -2.13 -1.80

Product (Å), -22.6 kcal/mol from the start
B 0.33 2.41 1.01
C -0.21 1.40 -0.07
N 0.34 1.99 -1.32
O 1.23 2.00 1.94
C 0.29 -0.03 0.09
C -0.34 -0.70 1.31
C 0.20 -2.10 1.57
C -0.04 -0.82 -1.12
C 0.26 -1.48 -2.19
C -1.21 -1.35 -1.91
H -0.00 3.56 0.98
H -1.31 1.36 -0.08
H 0.18 1.37 -2.10
H -0.13 2.87 -1.53
H 1.55 2.72 2.49
H 1.38 -0.02 0.21
H -1.42 -0.74 1.16
H -0.17 -0.07 2.18
H -0.27 -2.54 2.45
H 0.03 -2.75 0.72
H 1.28 -2.06 1.75
H 1.00 -1.89 -2.86
H -1.81 -0.67 -2.51
H -1.76 -2.21 -1.53

Bond lengths, start to saddle to product (Å; atoms in order): B1–H12 1.24, 1.32, 2.23; C2–H12 2.19, 1.67, 1.10


C=C1CCCC1(CC)OC → C=C.COC1=C(C)CCC1 (loss of ethylene)

Start (Å)
C -0.30 0.67 -2.34
C -0.55 -0.09 -1.28
C -1.63 -1.14 -1.15
C -1.20 -2.01 0.05
C 0.24 -1.59 0.36
C 0.29 -0.11 -0.02
C -0.36 0.76 1.07
C -0.33 2.25 0.77
O 1.59 0.36 -0.34
C 2.52 0.30 0.72
H 0.53 1.37 -2.34
H -0.92 0.61 -3.23
H -1.70 -1.72 -2.07
H -2.61 -0.69 -0.99
H -1.84 -1.82 0.91
H -1.27 -3.08 -0.17
H 0.52 -1.78 1.39
H 0.94 -2.12 -0.29
H 0.13 0.55 2.02
H -1.40 0.43 1.19
H -0.85 2.46 -0.16
H -0.80 2.82 1.57
H 0.70 2.59 0.66
H 2.65 -0.72 1.08
H 3.47 0.65 0.32
H 2.23 0.94 1.56

Saddle point (Å), 58.4 kcal/mol above the start
C -0.42 1.16 -1.89
C -0.40 -0.08 -1.23
C -1.56 -1.03 -1.09
C -1.18 -1.96 0.08
C 0.30 -1.67 0.41
C 0.52 -0.31 -0.21
C -0.37 0.97 1.18
C -0.68 2.21 0.60
O 1.78 0.23 -0.35
C 2.70 -0.03 0.69
H 0.54 1.59 -2.17
H -1.22 1.35 -2.60
H -1.70 -1.59 -2.02
H -2.50 -0.50 -0.90
H -1.80 -1.74 0.95
H -1.34 -3.01 -0.16
H 0.49 -1.69 1.48
H 0.97 -2.40 -0.06
H 0.52 0.88 1.78
H -1.19 0.34 1.51
H -0.64 1.90 -0.81
H -1.71 2.54 0.60
H 0.06 3.01 0.67
H 2.77 -1.10 0.91
H 3.67 0.31 0.32
H 2.46 0.52 1.60

Product (Å), 20.3 kcal/mol from the start
C -0.23 1.13 -1.96
C -0.20 -0.12 -1.14
C -1.40 -1.01 -0.97
C -0.96 -2.00 0.13
C 0.57 -1.98 0.11
C 0.86 -0.66 -0.55
C -1.15 1.62 1.68
C -1.47 2.86 1.34
O 2.12 -0.15 -0.66
C 2.97 -0.36 0.45
H 0.74 1.61 -1.96
H -0.51 0.91 -2.99
H -1.63 -1.53 -1.91
H -2.30 -0.46 -0.69
H -1.31 -1.64 1.09
H -1.37 -3.00 -0.02
H 0.99 -2.07 1.12
H 0.99 -2.80 -0.48
H -0.13 1.33 1.89
H -1.91 0.84 1.75
H -0.98 1.82 -1.56
H -2.49 3.15 1.12
H -0.72 3.63 1.26
H 3.16 -1.42 0.62
H 3.90 0.14 0.23
H 2.53 0.07 1.36

Bond lengths, start to saddle to product (Å; atoms in order): C6–C7 1.54, 2.08, 3.77; C8–H21 1.09, 1.45, 3.12; C1–H21 2.87, 1.32, 1.09